Computed reactions, easiest found (electronic energies, gas phase; reactants and products apart; closed-shell steps only; machine-learned potential)

product, barrier, reaction energy (kJ/mol)

# CC[C@H](Cl)[C@H](O)CC
C/C=C/C(O)CC.Cl	215 ± 2	82 ± 2  (loss of hydrogen chloride)
CC/C=C(\O)CC.Cl	234 ± 2	67 ± 2  (loss of hydrogen chloride)
C/C=C/C(Cl)CC.O	304 ± 2	57 ± 2  (loss of water)
CC/C=C(\Cl)CC.O	305 ± 2	55 ± 2  (loss of water)
C/C=C\C(Cl)CC.O	321 ± 2	62 ± 2  (loss of water)
CC.CCC(Cl)C=O	376 ± 2	71 ± 2  (loss of ethane)
CCC=O.CCCCl	391 ± 2	66 ± 2


# C#[N+][O-].[N-]=[N+]=NC(=O)CBr
[N-]=[N+]=NC1(CBr)OC=NO1	75 ± 3	-115 ± 3  ([3+2] cycloaddition)
[N-]=[N+]=N/C=N\OC(=O)CBr	135 ± 3	-117 ± 3
N#[N+]/N=C(/CBr)O/C=N\[O-]	169 ± 9	161 ± 9  (addition)


# COC#CC(=S)C1=C([SiH3])C1
COC#C/C(S)=C1\CC1=[SiH2]	120 ± 3	61 ± 3  ([1,5] hydrogen shift)
COC#CC1=C2CC2[SiH2]S1	181 ± 3	-132 ± 3
COC#C/C(S)=C1C=C/1[SiH3]	218 ± 3	37 ± 3  ([1,5] hydrogen shift)


# CCC(O)/C(C)=C/C(F)=S
CC[C@H](O)[C@@](C)(F)C=C=S	246 ± 3	25 ± 3  ([1,3] shift of a group)
C/C(=C\O)CC(F)=S.C=C	253 ± 3	118 ± 3  (loss of ethylene)
C=C(C=C=S)C(O)CC.F	254 ± 3	86 ± 3  (loss of hydrogen fluoride)
CC[C@H]1O[C@]1(C)CC(F)=S	263 ± 3	45 ± 3
CCC(O)C(C)=C=C=S.F	263 ± 3	124 ± 3  (loss of hydrogen fluoride)
CC/C(O)=C(C)\C=C(/F)S	283 ± 3	23 ± 3  ([1,5] hydrogen shift)
C/C=C/C(C)=C/C(F)=S.O	298 ± 3	35 ± 3  (loss of water)


# CP(C)C.[N-]=[N+]=NC(=O)CC(=O)O
CP(C)(C)=N/N=N\C(=O)CC(=O)O	61 ± 4	-22 ± 4  (addition)


# [N-]=[N+]=NC(=O)Cc1ccc(N)cc1
N#N.Nc1ccc(CN=C=O)cc1	112 ± 4	-220 ± 4  (loss of nitrogen)
Nc1ccc(C=C=O)cc1.[N-]=[N+]=N	245 ± 4	138 ± 4


# C#CCCC(=O)N=[N+]=[N-].C#N
C#CCCC(=O)n1cnnn1	118 ± 3	-89 ± 3  ([3+2] cycloaddition)
C#CCCC(=O)n1ncnn1	147 ± 3	-86 ± 3  ([3+2] cycloaddition)
C#CCCC(=O)/N=C\N=[N+]=[N-]	194 ± 3	-18 ± 3


# FC1=CCCC2=C1CC2
C=C/C(F)=C1/CCC1=C	170 ± 3	50 ± 3  (ring opening)
FC1=C2CCC2CC=C1	190 ± 3	-10 ± 3  ([1,5] hydrogen shift)
FC1=C2CC=C2CCC1	302 ± 3	3 ± 3  ([1,5] hydrogen shift)
F[C@H]1[C@@H]2CC=C3CC[C@@]312	385 ± 3	97 ± 3